Calculated reactions, lowest barriers found (gas phase, no zero-point energy; relative to separate molecules)

product, barrier, reaction energy (kJ/mol)

# O[C@H]1OC2=CC[C@@H]1C2
O=CC1CCC(=O)C1	58 ± 2	-330 ± 1

---

# C#COC1BC1.O=C1[C@@H]2N=N[C@H]12
O=C1C(O[C@H]2BC2)=CN2N=C[C@H]12	48 ± 4	-428 ± 4